Easiest reactions found, calculated (gas phase, no zero-point energy; from a machine-learned potential, ±1.9 kJ/mol)

From C=C(C)C(=O)C(C)(C)C(=C)C
- C=C1CCC(C)C(C)(C)C1=O: activation energy 219 kJ/mol, ΔE = -78 kJ/mol